Computed activation energies (gas phase, electronic energies; relative to separate molecules; from a machine-learned potential)

**C#Cc1ccc[nH]1.NO**
- O[NH2+]/C=[C-]\c1ccc[nH]1: barrier 1.38 ± 0.03 eV

**C=C(CC)C1CC1=N**
- C=C1C=C(CC)CN1: barrier 1.44 ± 0.09 eV
- CC/C(C)=C/CC#N: barrier 1.90 ± 0.09 eV
- C=C(CC)CCC#N: barrier 3.14 ± 0.02 eV
- C=C(CC)C(C)C#N: barrier 3.30 ± 0.03 eV

**C=[N+]=[N-].c1ccc(Cc2ccc[nH]2)cc1**
- C1=C[C@@H]2CN=N[C@@H]2C(Cc2ccc[nH]2)=C1: barrier 1.13 ± 0.05 eV
- C1=C[C@@H]2CN=N[C@]2(Cc2ccc[nH]2)C=C1: barrier 1.15 ± 0.05 eV
- C1=C[C@@H]2CN=N[C@]2(Cc2ccccc2)N1: barrier 1.20 ± 0.05 eV